Calculated barriers (gas phase, no zero-point energy; relative to separate molecules; closed-shell steps only)

reactant: CC#CCBr.FB(F)F
product: C/C(F)=C(\CBr)B(F)F
barrier: 30 ± 1 kcal/mol

reactant: CC#CCBr.FB(F)F
product: C/C(B(F)F)=C(/F)CBr
barrier: 33 ± 1 kcal/mol

reactant: CC#CCBr.FB(F)F
product: F.FB(F)CC#CCBr
barrier: 62 ± 1 kcal/mol

* * *

reactant: C=P.CC(=O)NCBr
product: C=C(NCBr)OPC
barrier: 28 ± 1 kcal/mol

reactant: C=P.CC(=O)NCBr
product: CPO/C(C)=N\CBr
barrier: 36 ± 1 kcal/mol

reactant: C=P.CC(=O)NCBr
product: C=C(NCBr)OCP
barrier: 41 ± 1 kcal/mol

reactant: C=P.CC(=O)NCBr
product: CPN(CBr)C(C)=O
barrier: 42 ± 1 kcal/mol

reactant: C=P.CC(=O)NCBr
product: C=POC(C)NCBr
barrier: 45 ± 1 kcal/mol

reactant: C=P.CC(=O)NCBr
product: C/C(=N/CBr)OCP
barrier: 48 ± 1 kcal/mol

* * *

reactant: C[C@H]1[C@H](C#N)OCN1C
product: CC1[C-](C#N)OC[NH+]1C
barrier: 68 ± 1 kcal/mol

reactant: C[C@H]1[C@H](C#N)OCN1C
product: C/C(=C\C#N)N(C)CO
barrier: 82 ± 1 kcal/mol

reactant: C[C@H]1[C@H](C#N)OCN1C
product: C=N[C@@H](C)[C@H](C#N)OC
barrier: 95 ± 1 kcal/mol

* * *

reactant: CC/C(Cl)=C(/C)N=O
product: C/C=C(Cl)/C(C)=N\O
barrier: 24 ± 1 kcal/mol

reactant: CC/C(Cl)=C(/C)N=O
product: C=C(Cl)/C(C)=N\OC
barrier: 64 ± 1 kcal/mol

reactant: CC/C(Cl)=C(/C)N=O
product: CC1=NO[C@H](C)[C@@H]1Cl
barrier: 66 ± 1 kcal/mol

reactant: CC/C(Cl)=C(/C)N=O
product: CC=C=C(C)N=O.Cl
barrier: 74 ± 1 kcal/mol

reactant: CC/C(Cl)=C(/C)N=O
product: CC1=NOCCC1Cl
barrier: 77 ± 1 kcal/mol

reactant: CC/C(Cl)=C(/C)N=O
product: CC1=C(Cl)CCN1O
barrier: 108 ± 2 kcal/mol

* * *

reactant: N=C1N=CC[C@H]2O[C@H]12
product: N=C1CC(=O)CC=N1
barrier: 24 ± 2 kcal/mol

reactant: N=C1N=CC[C@H]2O[C@H]12
product: N=C1N=CCC1C=O
barrier: 25 ± 2 kcal/mol

* * *

reactant: N#C[C@H]1[C@H]2OC[C@@]12O
product: N#C/C=C\C1(O)CO1
barrier: 43 ± 2 kcal/mol

reactant: N#C[C@H]1[C@H]2OC[C@@]12O
product: CO[C@H]1C(=O)[C@H]1C#N
barrier: 88 ± 1 kcal/mol

* * *

reactant: C[C@]1(Br)OCCO[C@@H]1N
product: CC(Br)(C=N)OCCO
barrier: 61 ± 1 kcal/mol

reactant: C[C@]1(Br)OCCO[C@@H]1N
product: CC(Br)(CN)OCC=O
barrier: 78 ± 1 kcal/mol

* * *

reactant: CCNC/C(C)=C(\N)F
product: CCNCC(C)C(=N)F
barrier: 44 ± 1 kcal/mol

reactant: CCNC/C(C)=C(\N)F
product: CCNCC(C)=C=N.F
barrier: 57 ± 1 kcal/mol